Retro-[2+2] cycloaddition, calculated (electronic energies, gas phase; products apart; closed-shell steps only; machine-learned potential)

barrier, reaction energy in kcal/mol
N=C1ONN1O>>N=C=O.N=NO  20.6 ± 0.4  -59.3 ± 0.4
C#CC1(NC)OCN1N>>C#C/C(=N\N)NC.C=O  29.4 ± 0.6  -1.0 ± 0.6
CB1NOC1N=N>>CB=N.N=NC=O  41.1 ± 2.2  -30.9 ± 0.5
COC1(Br)OCP1>>C=P.COC(=O)Br  47.1 ± 0.6  -4.8 ± 0.5
COC1(Br)OCP1>>C=O.COC(=P)Br  50.5 ± 0.5  18.6 ± 0.5
C[C@H]1C[C@](C)(N)N1O>>C/C=N/O.C=C(C)N  51.6 ± 2.1  9.4 ± 0.6
NON1C[C@H](Cl)[C@H]1Cl>>C=CCl.NO/N=C\Cl  58.5 ± 2.1  12.1 ± 0.6
C[C@H](N)[C@H]1CC(F)=N1>>C=CC(C)N.N#CF  62.2 ± 0.6  29.4 ± 0.6
CC[C@]1(C)CC[C@@]1(C)[C@@H](C)N>>C=C(C)C(C)N.C=C(C)CC  63.5 ± 2.2  17.9 ± 0.8
BOC1OCC1=C=CC>>BOC=O.C=C=C=CC  63.9 ± 0.6  4.3 ± 0.7
C[C@H]1C[C@H](O)[C@H]1ON>>C=CC.NO/C=C\O  72.2 ± 2.1  23.1 ± 0.6
CC[C@H](C(=O)Br)[C@@H]1C=CO1>>C#C.CCC(C=O)C(=O)Br  77.5 ± 0.7  19.2 ± 0.7